Computed reactions, easiest found (gas phase, no zero-point energy; products apart; from a machine-learned potential, ±3 kJ/mol)

Start: [N-]=[N+]=NC(=O)CB(O)O
- OB(O)Cc1nnno1: barrier 81 kJ/mol   ΔE = 55 kJ/mol  (ring closure (ring of 5))
- N#N.O=C=NCB(O)O: barrier 112 kJ/mol   ΔE = -212 kJ/mol  (loss of nitrogen)
- C=C=O.[N-]=[N+]=NB(O)O: barrier 185 kJ/mol   ΔE = 61 kJ/mol  (loss of ketene)
- [N-]=[N+]=NC1(O)CB(O)O1: barrier 230 kJ/mol   ΔE = 123 kJ/mol
- O=C=CB(O)O.[N-]=[N+]=N: barrier 240 kJ/mol   ΔE = 105 kJ/mol
- O=C1N=NNC1B(O)O: barrier 284 kJ/mol   ΔE = 3 kJ/mol